Loss of ethanol, calculated (gas phase, no zero-point energy; products apart; closed-shell steps only; machine-learned potential, ±0.6 kcal/mol)

barrier, reaction energy in kcal/mol
- CCOC(N)(N)C1=CC1 → CCO.N=C(N)C1=CC1: 39.4, +5.5
- CCOP(O)CC → CCO.CCP=O: 41.1, +38.4
- CCOC(C)(N)CN=O → C/C(N)=C/N=O.CCO: 45.6, +3.0
- CCO[C@]1(N)CC[C@@H]1C → CC1CCC1=N.CCO: 55.0, +15.5
- CCOC(C)(N)CN=O → CC(=N)CN=O.CCO: 55.7, +15.1
- CCO[C@]1(N)CC[C@@H]1C → CC1CC=C1N.CCO: 60.8, +20.7
- CCOC(Cl)([SiH2]SC)SN → CCO.CS/[SiH]=C(\Cl)SN: 67.1, +31.8
- CCOC(C)C(CS)=C(C)C → C=CC(CS)=C(C)C.CCO: 69.5, +16.2
- CCO/C(CC)=C(\C)F → CC=C=C(C)F.CCO: 84.4, +31.0
- O=C(CCO)NO → CCO.O=C=NO: 88.1, +31.6